Computed reactions, easiest found (electronic energies, gas phase; ±3 kJ/mol)

reactant: CO/C(N)=C(\O)C(=S)ON
product: COC(=N)/C(O)=C(\S)ON
barrier: 70 kJ/mol
reaction energy: 55 kJ/mol